Calculated barriers (electronic energies, gas phase; closed-shell steps only; from a machine-learned potential)

# CNCC(=N/N)/C(N)=C/S
* CNCC(=C=CS)N=N.N, barrier 56.6 ± 0.7 kcal/mol  (loss of ammonia)
* CNC[C@]1(N=N)[C@H](N)[C@@H]1S, barrier 57.2 ± 0.7 kcal/mol
* CNC1/C(=C(/N)CS)N1N, barrier 63.0 ± 2.1 kcal/mol